Loss of ketene, calculated barrier and reaction energy (electronic energies, gas phase; products apart; closed-shell steps only; ±0.02 eV)

(barrier, reaction energy; eV)
- C=C(O)C1(C)CCC1=O → C=C=O.CC1=C(O)CC1: 1.82, 1.38
- CC(=O)NC(Cl)Cl → C=C=O.NC(Cl)Cl: 3.44, 1.62
- CCC(Cl)(CNN)C(C)=O → C=C=O.CCC(Cl)CNN: 4.06, 1.15
- C=C(OCC=O)P(C)F → C=C=O.CC(=O)P(C)F: 2.80, 0.01
- C=COC(C)OCC=O → C=C=O.CCOCC=O: 3.08, 0.48
- C=C=CCC(C)(CC)C(C)=O → C=C=CCC(C)CC.C=C=O: 3.99, 1.24
- CC(=O)C(Cl)Cl → C=C=O.ClCCl: 3.94, 1.15
- CCCSSC(C)=O → C=C=O.CCCSS: 3.01, 1.46
- CC(=O)C1(C)N=CC1=O → C=C=O.CC1=NCC1=O: 3.11, 1.03
- C=C(O)C1(C)CCC1=O → C=C=O.CC1CCC1=O: 3.98, 0.82